Computed reactions, easiest found (gas phase, electronic energies; reactants and products apart; ±0.8 kcal/mol)

{
  "reactant": "C=C(N)P(C)C.N=C1CC1(N)F",
  "reactions_kcal_mol": [
    {
      "product": "CP(C)C(=N)CN[C@H]1C[C@@]1(N)F",
      "barrier": 39.9,
      "reaction_energy": -29.1,
      "type": "addition"
    },
    {
      "product": "C=C(NC(=N)C[C]N)P(C)C.F",
      "barrier": 40.7,
      "reaction_energy": -7.4
    },
    {
      "product": "CP(C)[C@H](N)CN[C@]1(F)CC1=N",
      "barrier": 82.4,
      "reaction_energy": -11.8,
      "type": "addition"
    }
  ]
}